Loss of water, calculated reaction energy (gas phase, electronic energies; products apart; closed-shell steps only)

(reaction energy; eV)
C[C@H](O)[C@H](C)CSP → C=CC(C)CSP.O: 0.68 ± 0.02
CCC(N)(O)C(C)(C)C(N)=S → CCC(=N)C(C)(C)C(N)=S.O: 0.47 ± 0.03
O/C(=C/[SiH3])CC#C[SiH3] → O.[SiH3]C#CC=C=C[SiH3]: 1.10 ± 0.03
CC(O)(O)[C@]1(N)C[C@@H]1F → CC(=O)[C@]1(N)C[C@@H]1F.O: 0.34 ± 0.03
NC(O)N1CCC1=C=S → N=CN1CCC1=C=S.O: 0.38 ± 0.03
C=C(C)/C=C/OCCCO → C=CCO/C=C/C(=C)C.O: 0.57 ± 0.02
CP1N=CCC1O → CP1=CC=CN=1.O: 0.12 ± 0.02
CO[C@H]1NCN[C@@H]1[C@H](O)S → CO[C@H]1NCN[C@@H]1C=S.O: 0.54 ± 0.03
O=C(O)/C=C/OCC1CC1 → O.O=C=C=COCC1CC1: 1.92 ± 0.02
OCC/C=C/OCO → C=C/C=C/OCO.O: 0.27 ± 0.01
CC(/C=N/O)CN → CC(C#N)CN.O: -1.42 ± 0.02
CC(N)(O)CCF → C/C(N)=C\CF.O: 0.66 ± 0.02
CC1(O)C=CONC1 → C=C1C=CONC1.O: 0.63 ± 0.02
CCCC(C)(O)CCBr → C=C(CCC)CCBr.O: 0.66 ± 0.03
C=COCCC(=O)O → C=COCC=C=O.O: 1.67 ± 0.01